Calculated reactions, lowest barriers found (gas phase, electronic energies; products apart; closed-shell steps only)

From Fc1ccc(-c2cc(C3CC3)on2)cc1

| product | barrier (kcal/mol) | reaction energy (kcal/mol) | kind |
|---|---|---|---|
| C/C=C/c1cc(-c2ccc(F)cc2)no1 | 62.9 ± 2.3 | -9.4 ± 1.1 |  |

---

From Fc1ccc(-c2ccno2)cc1

| product | barrier (kcal/mol) | reaction energy (kcal/mol) | kind |
|---|---|---|---|
| N=C=CC(=O)c1ccc(F)cc1 | 60.5 ± 0.8 | -2.7 ± 0.8 |  |

---

From Oc1cc(C2CO2)no1

| product | barrier (kcal/mol) | reaction energy (kcal/mol) | kind |
|---|---|---|---|
| O=CCc1cc(O)on1 | 55.0 ± 2.1 | -22.4 ± 0.6 |  |
| O=C=C/C(=N\O)C1CO1 | 61.6 ± 0.6 | 18.0 ± 0.6 |  |
| CC(=O)c1cc(O)on1 | 64.1 ± 2.2 | -28.9 ± 0.6 |  |
| O=C1CC(C2CO2)=NO1 | 68.5 ± 0.7 | -4.8 ± 0.6 | [1,3] hydrogen shift |
| O=C(O)/C=C1\NC12CO2 | 69.1 ± 0.6 | 5.9 ± 0.7 |  |

---

From CC(C)c1cc(C#N)on1

| product | barrier (kcal/mol) | reaction energy (kcal/mol) | kind |
|---|---|---|---|
| C#CC#N.CC(C)C#[N+][O-] | 88.8 ± 0.8 | 77.0 ± 0.7 | retro-[3+2] cycloaddition |
| C[C@H]1CN2O[C@@H](C#N)C=C12 | 116.7 ± 0.7 | 51.2 ± 0.7 |  |

---

From FC(F)c1ccno1

| product | barrier (kcal/mol) | reaction energy (kcal/mol) | kind |
|---|---|---|---|
| N=C=CC(=O)C(F)F | 59.1 ± 0.6 | -4.4 ± 0.6 |  |
| F/C=C1\ON=CC1F | 77.5 ± 0.6 | 30.4 ± 0.6 | [1,3] shift of a group |

---

From O=Cc1cc(CC(=O)O)on1

| product | barrier (kcal/mol) | reaction energy (kcal/mol) | kind |
|---|---|---|---|
| C=C1CC(C=O)=NO1.O=C=O | 48.9 ± 0.8 | 12.0 ± 0.8 | loss of carbon dioxide |
| O=Cc1cc(C=C(O)O)on1 | 73.0 ± 0.8 | 14.6 ± 0.8 | [1,3] hydrogen shift |
| O.O=C=Cc1cc(C=O)no1 | 74.5 ± 0.8 | 33.8 ± 0.8 | loss of water |
| Cc1cc(C=O)no1.O=C=O | 75.3 ± 0.8 | -9.0 ± 0.8 | loss of carbon dioxide |
| O=CC1=C=C(CC(=O)O)ON1 | 113.7 ± 0.8 | 59.0 ± 0.8 |  |